Calculated start, saddle point and product (gas phase, electronic energies; ±0.03 eV)

CC(C)[C@H](C)S[C@@]1(C)CO1 → CC(C)[C@H](C)S[C@H](C)C=O

Start (Å)
C -1.6 -2.2 0.3
C -1.3 -0.9 1.1
C -1.1 -1.3 2.6
C -0.2 -0.1 0.5
C 0.2 1.1 1.4
S -0.7 0.4 -1.1
C 0.8 1.2 -1.7
C 2.1 0.4 -1.7
C 0.6 2.3 -2.7
O 1.0 2.6 -1.4
H -2.4 -2.8 0.7
H -1.8 -2.0 -0.8
H -0.7 -2.8 0.3
H -2.2 -0.3 1.0
H -1.9 -2.0 2.9
H -1.1 -0.4 3.2
H -0.2 -1.9 2.7
H 0.7 -0.8 0.4
H -0.7 1.7 1.6
H 1.0 1.7 0.9
H 0.6 0.7 2.3
H 1.9 -0.5 -2.3
H 2.9 1.0 -2.2
H 2.4 0.2 -0.7
H -0.4 2.6 -3.0
H 1.4 2.4 -3.5

Saddle point (Å), 1.99 eV above the start
C -1.4 -2.2 -0.3
C -1.4 -1.1 0.8
C -1.3 -1.9 2.2
C -0.2 -0.1 0.6
C 0.1 0.7 1.8
S -0.6 0.9 -0.8
C 0.8 1.4 -1.5
C 2.2 1.1 -1.0
C 0.7 2.3 -2.7
O 1.6 3.3 -2.7
H -2.2 -2.8 -0.2
H -1.5 -1.7 -1.3
H -0.5 -2.8 -0.3
H -2.3 -0.6 0.8
H -2.0 -2.6 2.2
H -1.4 -1.2 3.0
H -0.3 -2.4 2.3
H 0.7 -0.7 0.4
H -0.8 1.3 2.1
H 0.8 1.5 1.6
H 0.4 0.2 2.7
H 2.3 0.1 -0.6
H 2.8 1.3 -1.8
H 2.4 1.9 -0.2
H -0.4 2.6 -2.8
H 0.8 1.5 -3.5

Product (Å), -0.76 eV from the start
C -1.6 -1.7 -0.7
C -1.4 -1.0 0.7
C -1.3 -2.1 1.8
C -0.2 -0.1 0.7
C 0.1 0.5 2.1
S -0.5 1.3 -0.4
C 1.0 1.2 -1.5
C 2.3 1.7 -0.8
C 0.7 2.0 -2.7
O 1.3 2.9 -3.1
H -2.5 -2.3 -0.7
H -1.6 -0.9 -1.5
H -0.7 -2.3 -0.9
H -2.3 -0.4 0.9
H -2.2 -2.8 1.7
H -1.4 -1.7 2.8
H -0.4 -2.7 1.7
H 0.7 -0.6 0.3
H -0.7 1.0 2.5
H 1.0 1.2 2.0
H 0.4 -0.3 2.8
H 2.5 1.1 0.1
H 3.1 1.6 -1.5
H 2.2 2.7 -0.5
H -0.2 1.6 -3.3
H 1.1 0.2 -1.8

Bond lengths, start to saddle to product (Å; atoms in order): C7–O10 1.43, 2.35, 2.40; C9–H26 1.08, 1.14, 2.10; C7–H26 2.20, 1.99, 1.10


CCC1(O)C=C1C → C=C(C)C(=O)CC

Start (Å)
C 2.2 1.2 0.1
C 1.3 0.1 0.4
C 0.1 -0.0 -0.5
O 0.5 -0.4 -1.8
C -1.2 0.8 -0.3
C -1.3 -0.4 0.0
C -2.1 -1.6 0.5
H 2.5 1.1 -1.0
H 3.0 1.3 0.7
H 1.6 2.2 0.1
H 1.8 -0.9 0.4
H 0.9 0.2 1.5
H -0.3 -0.3 -2.3
H -1.6 1.8 -0.4
H -3.2 -1.2 0.6
H -1.8 -2.0 1.4
H -2.1 -2.4 -0.3

Saddle point (Å), 1.48 eV above the start
C 2.2 0.9 0.2
C 1.2 -0.2 0.3
C 0.1 -0.1 -0.7
O 0.6 -0.0 -1.9
C -1.6 0.9 -0.9
C -1.3 -0.3 -0.4
C -1.9 -1.2 0.7
H 2.7 0.9 -0.8
H 3.0 0.8 1.0
H 1.7 1.9 0.3
H 1.7 -1.2 0.2
H 0.7 -0.2 1.3
H -0.2 0.2 -2.5
H -2.5 1.5 -0.5
H -2.9 -0.8 1.0
H -1.2 -1.2 1.6
H -2.0 -2.2 0.3

Product (Å), -1.74 eV from the start
C 2.6 0.0 0.2
C 1.2 -0.3 0.4
C 0.2 0.4 -0.5
O 0.7 1.2 -1.4
C -2.0 0.7 -1.3
C -1.2 0.2 -0.4
C -1.7 -0.7 0.7
H 2.9 -0.2 -0.9
H 3.3 -0.5 0.8
H 2.8 1.1 0.3
H 1.0 -1.4 0.3
H 0.9 -0.1 1.4
H -1.6 1.3 -2.1
H -3.1 0.5 -1.3
H -2.8 -0.8 0.7
H -1.5 -0.2 1.7
H -1.3 -1.7 0.7

Bond lengths, start to saddle to product (Å; atoms in order): C3–C5 1.48, 2.04, 2.44; O4–H13 0.96, 0.97, 2.44; C5–H13 2.51, 2.22, 1.08


CC(C)C1=C(N=O)NCO1 → C=[NH+]/C(N=O)=C(\[O-])C(C)C (ring opening)

Start (Å)
C -0.9 0.4 -1.9
C 0.4 0.4 -1.2
C 1.3 -0.8 -1.6
C 0.2 0.3 0.3
C -0.4 -0.6 1.1
N -1.0 -1.7 0.6
O -1.7 -2.4 1.4
N -0.5 -0.2 2.4
C 0.4 1.0 2.4
O 0.5 1.4 1.1
H -1.5 1.2 -1.6
H -0.7 0.6 -3.0
H -1.4 -0.5 -1.8
H 1.0 1.3 -1.3
H 2.3 -0.8 -1.1
H 1.5 -0.7 -2.7
H 0.8 -1.7 -1.4
H -1.4 -0.0 2.8
H -0.1 1.8 3.0
H 1.4 0.7 2.8

Saddle point (Å), 0.62 eV above the start
C -0.9 0.4 -1.9
C 0.4 0.4 -1.2
C 1.3 -0.8 -1.6
C 0.3 0.5 0.3
C -0.3 -0.6 1.1
N -0.9 -1.7 0.6
O -1.6 -2.3 1.4
N -0.6 -0.1 2.4
C 0.2 0.8 2.8
O 0.6 1.5 0.9
H -1.5 1.2 -1.6
H -0.8 0.5 -3.0
H -1.4 -0.5 -1.7
H 1.0 1.3 -1.5
H 2.3 -0.8 -1.1
H 1.5 -0.8 -2.7
H 0.8 -1.7 -1.4
H -1.6 -0.0 2.6
H -0.1 1.6 3.4
H 1.3 0.6 2.7

Product (Å), -0.04 eV from the start
C -0.8 0.4 -2.1
C 0.6 0.3 -1.3
C 1.2 -1.0 -1.6
C 0.4 0.6 0.1
C -0.4 -0.2 1.0
N -1.1 -1.3 0.6
O -1.7 -1.9 1.4
N -0.5 0.0 2.3
C -0.0 0.9 3.1
O 1.0 1.6 0.6
H -1.3 1.4 -1.9
H -0.6 0.4 -3.1
H -1.5 -0.4 -1.8
H 1.2 1.1 -1.7
H 2.2 -1.1 -1.1
H 1.4 -1.1 -2.7
H 0.6 -1.9 -1.3
H -1.2 -0.7 2.7
H -0.3 0.9 4.2
H 0.6 1.7 2.7

Changing bonds at start, saddle and product (Å; atoms numbered as listed): C9–O10 1.46, 2.05, 2.80